Calculated relative energies of isomers, kJ/mol (gas phase, electronic energies; best shapes found)

O=C=C1C=CC=N1  0
N#C/C=C/C=C=O  13 ± 2
N#CCC=C=C=O  98 ± 2
C#CC(=O)N=C=C  198 ± 2
O=C=C1CC=C=N1  328 ± 9
O=C1N=C2CC=C12  331 ± 2